Substituent effects on [R]CC(=O)C[O-] ([1,2] hydrogen shift), computed (gas phase, electronic energies; lowest routes found; machine-learned potential, ±2 kJ/mol)

R = aminomethyl: NCCC(=O)C[O-] → NCC/C([O-])=C\O

R,barrier relative to R = H / kJ/mol,reaction energy / kJ/mol
carbamoyl,-15,-24
acetamido,-13,-13
aminomethyl,-5,3
cyanomethyl,-3,5
tert-butyl,-3,10
propargyl,-3,8
phenoxy,-3,0
dimethylamino,-3,-5
acetoxy,-2,2
chloromethyl,-2,8
methylsulfonyl,-1,-14
methoxycarbonyl,-1,-1
trifluoromethyl,-1,0
methoxy,-1,12
cyano,0,0
trifluoromethoxy,0,4
H,0,15
vinyl,1,4
difluoromethyl,1,6
methyl,1,14
fluoromethyl,1,9
isopropyl,1,11
chloro,2,1
2-furyl,2,10
4-pyridyl,2,13
ethynyl,2,6
fluoro,3,6
propynyl,3,8
ethyl,3,11
4-chlorophenyl,3,15
methoxymethyl,3,16
4-methylphenyl,3,16
allyl,4,10
cyclopropyl,4,9
cyclobutyl,4,14
4-aminophenyl,7,17
4-methoxyphenyl,8,17
amino,9,18
mercapto,10,24
benzyl,10,21
methylthio,12,5
phenyl,16,15
dimethylphosphino,16,16
4-fluorophenyl,16,16
(R = H: 179 kJ/mol)